Calculated barriers (gas phase, no zero-point energy; relative to separate molecules; closed-shell steps only)

product, barrier (kJ/mol)

From CCCC1=CNOCO1
C=O.CCCC(=O)C=N	72 ± 3  (retro-[4+2] cycloaddition)
CCCC1=CNC(O)O1	246 ± 9


From C=C(C#N)[SiH2]OC(C)C
C=C(C#N)[SiH2]O.C=CC	270 ± 3  (loss of propene)
C=C([SiH3])C#N.CC(C)=O	306 ± 3  (loss of acetone)
C=C(C#N)[SiH]=O.CCC	339 ± 3
C[C@@H]1CC[C@H](C#N)[SiH2]O1	374 ± 3
C#CC#N.CC(C)O[SiH3]	376 ± 3
C=C1[C]NC(C)(C)O[SiH2]1	391 ± 9


From CC1=C(C)PNN1
CC1=C(C)[P-]N[NH2+]1	203 ± 2  (hydrogen shift)
C[C@@H]1P2NN[C@@]12C	215 ± 2
CC(=N)C(C)=[PH]=N	222 ± 9  (ring opening)
CC1=[NH+]N[P-]C1C	235 ± 9  ([1,2] hydrogen shift)
CC(=P)[C-](C)[NH+]=N	239 ± 9  (ring opening)
CC1=[PH+]N[N-]C1C	263 ± 2  ([1,2] hydrogen shift)


From C[C@@H]1CC(=O)[C@@H](C#CS)C1
C[C@H]1C[C@@H]2C(=C=S)[C@]2(O)C1	130 ± 3
C[C@@H]1CC(=O)[C@@H](C=C=S)C1	187 ± 3
C[C@H]1CC2=C=C(S)O[C@@H]2C1	291 ± 3


From BrC1C[SiH2]S1.CCC1BC1
CC[C@@H]1CBC[C@H](Br)S[SiH2]1	32 ± 3


From NC(N)=C(F)Cl.N[C@@H]1O[C@@H]1F
N=C(N)[C@](F)(Cl)[C@@H](N)[C@H](O)F	49 ± 3
NC(=[NH2+])[C@](F)(Cl)[C@H](F)[C@H](N)[O-]	249 ± 3


From C/N=C/CC(=O)O.[CH2-][S+](C)C
[CH2-][S+](C)CC(O)(O)C/C=N/C	339 ± 3  (addition)


From CCC(N)N(C)CCO
CCC=N.CNCCO	236 ± 3
C=CO.CCC(N)NC	297 ± 3
CC.CN(C=N)CCO	381 ± 3  (loss of ethane)